Computed reactions and their energies (electronic energies, gas phase; products apart; closed-shell steps only; from a machine-learned potential, ±0.3 kcal/mol)

{"reactant": "OC1C=CCCC1", "reactions_kcal_mol": [{"product": "C1=CCCC=C1.O", "reaction_energy": 11.1, "type": "loss of water"}, {"product": "C1CC[C@H]2O[C@H]2C1", "reaction_energy": 10.5}, {"product": "C1=CCCCC=1.O", "reaction_energy": 53.4, "type": "loss of water"}, {"product": "C=CCCCC=O", "reaction_energy": 11.8}, {"product": "C=CCC/C=C/O", "reaction_energy": 20.6}, {"product": "CCC/C=C\\C=O", "reaction_energy": 9.5}]}

{"reactant": "S=Cc1ccc(S)s1", "reactions_kcal_mol": [{"product": "S=CC1=C[C@@H]2S[C@@H]2S1", "reaction_energy": 16.4}, {"product": "S=CC1=CCC(=S)S1", "reaction_energy": 9.8, "type": "[1,3] hydrogen shift"}]}